Easiest reactions found, calculated (gas phase, no zero-point energy; machine-learned potential, ±0.7 kcal/mol)

Reactions of CC1=C2CC=C(C2)C1F
→ C[C@@H]1[C@@H](F)[C@@]23C=C[C@@]12C3: reaction energy -39 kcal/mol; Ea = 37 kcal/mol